Calculated reactions, lowest barriers found (electronic energies, gas phase; reactants and products apart; closed-shell steps only; from a machine-learned potential)

Start: [SiH3][C@@H]1[C@H]2CCO[C@@H]12

| product | reaction energy (kJ/mol) | barrier (kJ/mol) | kind |
|---|---|---|---|
| [SiH3]/C=C1\CCOC1 | -37 ± 2 | 260 ± 2 |  |
| [SiH2]=CC1CCOC1 | 49 ± 2 | 274 ± 2 |  |
| [SiH3]C1C=COCC1 | -60 ± 2 | 285 ± 2 |  |
| OCCC1C=C1[SiH3] | 111 ± 2 | 295 ± 2 |  |
| [SiH2]=CC1CCCO1 | 37 ± 2 | 327 ± 9 |  |

* * *

Start: CNN(C)C#N

| product | reaction energy (kJ/mol) | barrier (kJ/mol) | kind |
|---|---|---|---|
| C=N.CN=C=N | -1 ± 2 | 177 ± 2 |  |
| C/N=N/C.[C-]#[NH+] | 105 ± 2 | 217 ± 2 |  |
| C=NC#N.CN | -5 ± 2 | 294 ± 2 | loss of methylamine |
| CN1C(=N)N1C | 80 ± 2 | 373 ± 2 |  |

* * *

Start: C/C=C(\O)PC

| product | reaction energy (kJ/mol) | barrier (kJ/mol) | kind |
|---|---|---|---|
| CCC(=O)PC | -44 ± 2 | 257 ± 2 | [1,3] hydrogen shift |
| CC=C=PC.O | 91 ± 2 | 272 ± 2 | loss of water |

* * *

Start: CSc1cocn1.N#C[C]NC#N

| product | reaction energy (kJ/mol) | barrier (kJ/mol) | kind |
|---|---|---|---|
| CSC1=COC(N=C=N[C]C#N)N1 | 51 ± 4 | 89 ± 4 | addition |

* * *

Start: CCNC1ONS1

| product | reaction energy (kJ/mol) | barrier (kJ/mol) | kind |
|---|---|---|---|
| CCNC=O.N=S | -123 ± 9 | 48 ± 2 | retro-[2+2] cycloaddition |
| CCNC=S.N=O | -7 ± 9 | 121 ± 2 | retro-[2+2] cycloaddition |

* * *

Start: NNC(O)(Cl)Cl.O=CCN=O

| product | reaction energy (kJ/mol) | barrier (kJ/mol) | kind |
|---|---|---|---|
| O=NCC(O)NNC(O)(Cl)Cl | -63 ± 3 | 147 ± 3 | addition |
| CC=O.NNC(Cl)(Cl)ON=O | 24 ± 3 | 171 ± 3 |  |